Loss of acetylene, calculated reaction energy and barrier (gas phase, electronic energies; products apart; closed-shell steps only; from a machine-learned potential, ±0.02 eV)

reaction energy, barrier in eV
C=CC(C)(C#CO)CCN | C#C.CC(=C=CO)CCN | +1.20 | 2.82
C=CN1C=NCC1 | C#C.C1=NCCN1 | +1.75 | 3.55
C=CC(OC=N)C(=C)C | C#C.CC(C)=COC=N | +1.68 | 3.07
[BH3-]/[NH+]=C\CC=C | C#C.[BH3-][NH2+]C=C | +1.97 | 3.20
C=CC(C#N)OC=N | C#C.N=C=COC=N | +2.96 | 3.74
C#CS/C=C/C | C#C.C=CC=S | +0.89 | 3.18
C=CC(C=C)OC=N | C#C.C/C=C/OC=N | +1.58 | 3.02
C=COC#CN=C1NN1 | C#C.O=C=CN=C1NN1 | +0.08 | 1.99
C=CC(C#CC)OC=N | C#C.CC=C=COC=N | +1.80 | 3.16